Isomers, calculated energies in kcal/mol (gas phase, no zero-point energy; best shapes found; ±0.7 kcal/mol)

isomer,energy
CC1(C)COC(=O)C1(Cl)Br,0.0
CC(C)(CBr)C(=O)C(=O)Cl,8.1
CC1(C)COC1(Br)C(=O)Cl,23.8
C=C(C)CO/C(Br)=C(/O)Cl,45.2
C=C(C)CO/C(Br)=C(\O)Cl,46.0

isomer,energy
CC1CC(=[S+]/C=C(/[O-])F)C1,0.0
CC1CC2C1[S+]2/C=C(/[O-])F,14.5
CC1C=C([SH+]/C=C(/[O-])F)C1,21.7
CC1C=S(=CC(=O)F)=CC1,51.1

isomer,energy
CN(C)C(=C=NCP)CF,0.0
CN(C)C1[C]N(CF)CP1,5.3
CN(C)C#CN(CF)CP,15.0

isomer,energy
CC1=C[C@H](C)[SiH2][C@H]1[SiH3],0.0
CC1=C[C@H](C)[SiH2][C@@H]1[SiH3],0.2
C/C([SiH3])=C/C(C)=C/[SiH3],25.7
C=C([SiH3])/C=C(/C)C[SiH3],25.9
CC1=C[C@](C)([SiH3])[C@@H]1[SiH3],35.0
CC(=[SiH2])/C=C(/C)C[SiH3],43.3
C/C(C=[SiH2])=C\C(C)[SiH3],44.9

isomer,energy
COC(=O)CC(=O)N=[N+]=[N-],0.0
CO/C(O)=C/C(=O)N=[N+]=[N-],6.6
COC(=O)Cc1nnno1,13.3
COC(=O)C/N=N\N=C=O,18.7
COC1(N=[N+]=[N-])CC(=O)O1,22.1

isomer,energy
[N-]=[N+]=NC(=O)Cc1ccco1,0.0
c1coc(Cc2nnno2)c1,12.8
[N-]=[N+]=NC(=O)/C=C\C=C/C=O,15.7